Computed reactions and their energies (electronic energies, gas phase; products apart)

reactant: CCC1=CSCC1(F)SN
product: CCC1=C(F)CSC1.N=S
reaction energy: 43 ± 2 kcal/mol

reactant: CCC1=CSCC1(F)SN
product: CC/C(C=S)=C(\F)CSN
reaction energy: 17 ± 1 kcal/mol

reactant: CCC1=CSCC1(F)SN
product: CC[C@@]1(C=S)C[C@]1(F)SN
reaction energy: 28 ± 1 kcal/mol